Calculated reactions (gas phase, no zero-point energy; products apart; from a machine-learned potential, ±0.02 eV)

CCO/C([SH:1])=[N:2]\C>>CCOC(=[S:1])[NH:2]C
broken S1-H3; formed N2-H3
barrier 0.97 eV; energy change -0.82 eV

CC[O:1]/[C:2](=N\C)[SH:3]>>CC[OH:1].CN=[C:2]=[S:3]
broken O1-C2, S3-H4; formed O1-H4
barrier 1.66 eV; energy change 0.08 eV

C/[N:4]=C(/S)[O:3][CH2:2][CH3:1]>>C[NH:4]C(S)=[O:3].[CH2:1]=[CH2:2]
broken C1-H5, C2-O3; formed N4-H5
barrier 2.05 eV; energy change -0.08 eV

C[CH2:1][O:2]/C(S)=N\[CH3:3]>>C[CH3:1].SC(N=[CH2:3])=[O:2]
broken C1-O2, C3-H4; formed C1-H4
barrier 2.88 eV; energy change 0.10 eV

C/N=C(/S)[O:3][CH2:2][CH3:1]>>C/N=C(/S)[OH:3].[CH2:1]=[CH2:2]
broken C1-H4, C2-O3; formed O3-H4
barrier 2.92 eV; energy change 0.75 eV